Calculated relative energies of isomers, kcal/mol (gas phase, electronic energies; best shapes found; ±0.7 kcal/mol)

| isomer | energy |
|---|---|
| CCN(C)C(=O)CN | 0.0 |
| CCO/C(CN)=N/C | 18.3 |
| CCN(C)/C(O)=C\N | 26.3 |
| C[C@H]1N(C)[C@@]1(O)CN | 30.6 |
| CCN(C)C1(O)CN1 | 35.0 |

---

| isomer | energy |
|---|---|
| C=C(C)CN(C)C(=O)CC(F)(F)F | 0.0 |
| C=C1CN(C)C(O)(CC(F)(F)F)C1 | 9.1 |
| CN(CC1CC1)C(=O)CC(F)(F)F | 9.4 |
| CC1=CN(C)C(CC(F)(F)F)OC1 | 12.6 |
| C=C(C)CO/C(CC(F)(F)F)=N\C | 23.5 |
| C=C(C)C[NH+](C)/C([O-])=C/C(F)(F)F | 35.0 |

---

| isomer | energy |
|---|---|
| CC[C@H]1CS[C@H](NC)O1 | 0.0 |
| CCC(O)CS/C=N/C | 5.0 |
| CCC(O)CS/C=N\C | 6.7 |
| C=NCSCC(O)CC | 12.6 |
| CCC1CSCN(C)O1 | 32.7 |
| C/C=C/CSCN(C)O | 45.0 |
| C/C=C\CSCN(C)O | 46.0 |

---

| isomer | energy |
|---|---|
| CN(CCl)C(=O)CS(C)=O | 0.0 |
| CN(CCl)/C(O)=C/S(C)=O | 11.9 |
| CN(CCl)/C([O-])=C/[S+](C)O | 14.7 |
| [CH2-][S+](C)OC(=O)N(C)CCl | 17.9 |
| CN(CCl)/C(O)=C\S(C)=O | 27.0 |
| [CH2-][S+](O)CC(=O)N(C)CCl | 29.8 |
| [CH2-][S+]1CC(O)(N(C)CCl)O1 | 38.5 |